Substituent effects on [R]c1ccccn1 with silane (addition), calculated (gas phase, electronic energies; relative to separate molecules; lowest routes found; from a machine-learned potential, ±3 kJ/mol)

R = isopropyl: CC(C)c1ccccn1.[SiH4] → CC(C)C1=NC([SiH3])C=CC1

| R | barrier relative to R = H (kJ/mol) | reaction energy (kJ/mol) |
|---|---|---|
| dimethylamino | -11 | 1 |
| phenyl | -10 | 8 |
| hydroxymethyl | -8 | 3 |
| amino | -7 | 2 |
| 2-oxopropyl | -7 | 7 |
| dihydroxyboryl | -7 | 16 |
| methoxy | -7 | -6 |
| dimethylphosphino | -7 | 6 |
| ethyl | -6 | 8 |
| difluoromethyl | -6 | 6 |
| isopropyl | -5 | 10 |
| vinyl | -5 | 8 |
| methoxymethyl | -4 | 10 |
| acetoxy | -4 | 0 |
| acetamido | -4 | 9 |
| carbamoyl | -4 | 13 |
| hydroxy | -3 | -2 |
| trifluoromethyl | -1 | 9 |
| H | 0 | 15 |
(R = H: 191 kJ/mol)